[1,3] hydrogen shift: 6 computed examples (electronic energies, gas phase; closed-shell steps only; machine-learned potential, ±0.5 kcal/mol)

(barrier, reaction energy; kcal/mol)
CNC1(S)CCCC1=O → C[NH2+]C1([S-])CCCC1=O: 29, 15
CC(O)/C=C(/O)S → CC(O)CC(=O)S: 55, -20
CS/C=C(\C)O → CSCC(C)=O: 55, -10
C/C(O)=C\CCO → CC(=O)CCCO: 59, -12
CC(C)(C)/C=C(\O)CCF → CC(C)(C)CC(=O)CCF: 62, -10
C=CCC/C(O)=C/OC → C=CCCC(=O)COC: 77, -7